Lowest calculated barriers found (gas phase, electronic energies; relative to separate molecules; machine-learned potential, ±4 kJ/mol)

From C=CC#CCF.CCOC(=S)Br
1. CCOC1(Br)CC=C=C(CF)S1; activation energy 126 kJ/mol   reaction energy -40 kJ/mol  ([4+2] cycloaddition)
2. CCOC1(Br)SCC=C=C1CF; activation energy 130 kJ/mol   reaction energy -32 kJ/mol  ([4+2] cycloaddition)